Computed reactions and their energies (gas phase, no zero-point energy; products apart; closed-shell steps only; from a machine-learned potential, ±0.6 kcal/mol)

**CC[C@H](O)[C@H]1CCCS1**
- CC/C=C1/CCCS1.O: reaction energy 12.2 kcal/mol
- CCC(O)/C=C/CCS: reaction energy 22.1 kcal/mol
- C1CCSC1.CCC=O: reaction energy 17.4 kcal/mol
- CC.O=CC1CCCS1: reaction energy 15.8 kcal/mol

**C#CC(C)OCCO**
- C=C=CC.O=CCO: reaction energy 3.6 kcal/mol
- CC=C=COCCO: reaction energy 0.5 kcal/mol
- C=C1[C@@H](C)OC[C@H]1O: reaction energy -31.9 kcal/mol
- C#CC(C)OC=C.O: reaction energy 11.6 kcal/mol
- C#CC(C)O.C=CO: reaction energy 13.3 kcal/mol
- CC1C=COCCO1: reaction energy -24.2 kcal/mol

**CO/C(C)=C1/CCC1=N**
- CNC1=C(C(C)=O)CC1: reaction energy -17.9 kcal/mol
- CO/C(C)=C/CCC#N: reaction energy -15.9 kcal/mol

**CC1=C(C)N=CCCC1**
- CC1=CCCCN=C1C: reaction energy -0.9 kcal/mol
- CC1=NC=CCCC1C: reaction energy -1.0 kcal/mol
- C[C@H]1N2C=CCC[C@]12C: reaction energy 12.2 kcal/mol
- CC1=N[C@H]2CC[C@H]2[C@@H]1C: reaction energy -0.2 kcal/mol
- CC1=N[C@H]2C[C@H]2C[C@H]1C: reaction energy 6.5 kcal/mol